Loss of acetaldehyde: 12 computed examples (electronic energies, gas phase; products apart; closed-shell steps only)

(barrier, reaction energy; eV)
CC(=O)C(CN)C(C)(C)N>>CC(C)(N)/C=C/N.CC=O  2.82 ± 0.03  1.14 ± 0.03
C/C=C/C(C)(F)OCC>>CC/C=C(\C)F.CC=O  2.37 ± 0.03  0.60 ± 0.03
CC[C@@H]([C@@H](C)O)[C@@H](C)N=N>>CC=O.CCCC(C)N=N  4.05 ± 0.03  0.59 ± 0.03
CCOC1(O)C=NC=N1>>CC=O.OC1=NCN=C1  1.64 ± 0.03  -0.11 ± 0.03
CC(O)CCN=C=O>>CC=O.CCN=C=O  4.02 ± 0.02  0.59 ± 0.02
CC(O)CC#CF>>C=C=CF.CC=O  1.88 ± 0.02  0.18 ± 0.02
C#C[C@@H](N)[C@@H](C)O>>C=C=CN.CC=O  2.10 ± 0.02  0.69 ± 0.02
C[C@@H](O)[C@H](C)P(C)CS>>CC=O.CCP(C)CS  3.90 ± 0.03  0.55 ± 0.03
C=C(C[C@@](C)(O)S)[C@@H](C)O>>C=CCC(C)(O)S.CC=O  3.84 ± 0.03  0.75 ± 0.03
CCOC1C=C1>>C1=CC1.CC=O  1.92 ± 0.01  0.38 ± 0.01
CC/C=C/COCC>>C=CCCC.CC=O  2.06 ± 0.02  0.19 ± 0.01
C=CO/C(=N\C)C(C)N(C)C>>CC=O.CN=C=C(C)N(C)C  2.55 ± 0.03  0.87 ± 0.03